[R]C(N)C(=O)O: computed barriers for 19 substituents R (gas phase, electronic energies; closed-shell steps only; lowest routes found; ±2 kJ/mol)

R = methoxymethyl: COCC(N)C(=O)O → COCC1NC1(O)O

| R | barrier (kJ/mol) | reaction energy (kJ/mol) |
|---|---|---|
| cyanomethyl | 286 | 143 |
| trifluoromethoxy | 294 | 155 |
| hydroxymethyl | 283 | 154 |
| fluoromethyl | 293 | 145 |
| isopropyl | 290 | 144 |
| difluoromethyl | 295 | 150 |
| fluoro | 257 | 164 |
| oxiranyl | 295 | 142 |
| hydroxy | 264 | 151 |
| tert-butyl | 282 | 147 |
| acetoxy | 297 | 164 |
| propynyl | 290 | 137 |
| dimethylamino | 277 | 137 |
| cyclobutyl | 295 | 146 |
| isopropenyl | 288 | 136 |
| silyl | 297 | 148 |
| 2-thienyl | 291 | 138 |
| methoxymethyl | 301 | 153 |
| benzyl | 326 | 148 |